Computed activation energies (gas phase, electronic energies; machine-learned potential, ±0.5 kcal/mol)

# C#CC(=C)ON=C

| product | barrier (kcal/mol) |
|---|---|
| C#CC(C)=O.C#N | 26 |
| C#CC#C.CN=O | 75 |